Isomers by computed energy, kcal/mol (gas phase, electronic energies; best shapes found; ±0.5 kcal/mol)

isomer,energy
C/C=C(/Br)C(C)=N,0.0
C=C/C(Br)=C(/C)N,0.8
C=C[C@@]1(Br)C[C@H]1N,16.6
C[C-]1[NH2+]CC=C1Br,44.2